Isomers, calculated energies in kcal/mol (gas phase, electronic energies; best shapes found; machine-learned potential)

| isomer | energy |
|---|---|
| CCC(C)CC=O | 0 |
| CCC(C)/C=C\O | 7 ± 1 |
| CCC(C)/C=C/O | 8 ± 1 |

| isomer | energy |
|---|---|
| O=C=NSOC(=O)O | 0 |
| O=C1NSOC(=O)O1 | 1 ± 2 |
| O=C(O)OC(=O)N=S | 16 ± 2 |
| O=C1OC2(O)OSN12 | 40 ± 2 |

| isomer | energy |
|---|---|
| C/C(C=O)=C\C(C)(C)N | 0 |
| C/C=C(/C=O)C(C)(C)N | 3 ± 1 |
| C[C@H]1C(=O)[C@H]1C(C)(C)N | 22 ± 1 |
| CC1C(O)=C1C(C)(C)N | 41 ± 1 |

| isomer | energy |
|---|---|
| BC[C@H]1C(C)=CC(=O)[C@@H]1C | 0 |
| BCC1=C(C)CC(=O)C1C | 0 |
| BCC1=C(C)CC(O)=C1C | 9 ± 1 |
| BC/C(C(=C)C)=C(\C)C=O | 24 ± 1 |
| BC/C(C=C)=C(\C)CC=O | 28 ± 1 |